Computed barriers and reaction energies (gas phase, electronic energies; products apart)

O=[C:1](C(F)=[S:4])[N:2]=C=[CH:3]C1CO1 → O=[C:1]=C(F)[S:4][C@@H:3](C#[N:2])[C@@H]1CO1 ([3,3] sigmatropic shift): broken C1-N2; formed C3-S4; activation energy 98 ± 3 kJ/mol, reaction energy -17 ± 3 kJ/mol

O=C(N=[C:1]=C[CH:2]1[CH2:3][O:4]1)C(F)=S → O=C(/N=[CH:1]/C=[CH:2]\[CH:3]=[O:4])C(F)=S (rearrangement): broken C2-O4, C3-H5; formed C1-H5; activation energy 178 ± 3 kJ/mol, reaction energy -137 ± 3 kJ/mol

O=C(N=C=C[CH:1]1[CH2:2][O:3]1)C(F)=S → O=C(N=C=C[CH2:1][CH:2]=[O:3])C(F)=S (rearrangement): broken C1-O3, C2-H4; formed C1-H4; activation energy 211 ± 9 kJ/mol, reaction energy -91 ± 3 kJ/mol

FC(=S)C(N=[C:2]=C[CH:3]1CO1)=[O:1] → FC(=S)/C(=N/[C:2]1=C[C:3]12CO2)[OH:1] (rearrangement): broken C3-H4; formed O1-H4, C2-C3; activation energy 241 ± 4 kJ/mol, reaction energy 105 ± 3 kJ/mol

O=C(N=C=[CH:1][CH:2]1C[O:3]1)C(F)=S → O=C(N=C=[C:1]=[CH:2]C[OH:3])C(F)=S (rearrangement): broken C1-H4, C2-O3; formed O3-H4; activation energy 248 ± 3 kJ/mol, reaction energy 5 ± 3 kJ/mol

O=[C:1](N=C=[CH:2]C1CO1)[C:3](F)=S → F[CH:3]=S.O=[C:1]=NC#[C:2]C1CO1 (fragmentation): broken C1-C3, C2-H4; formed C3-H4; activation energy 303 ± 3 kJ/mol, reaction energy 81 ± 3 kJ/mol